Calculated relative energies of isomers, eV (gas phase, electronic energies; best shapes found)

isomer,energy
CC(=O)OC1CCC(=O)OC1=O,0.00
CC(=O)OC(=O)/C=C\CC(=O)O,0.30 ± 0.02
CC(=O)OC1=CCC(O)OC1=O,0.72 ± 0.02
CC(=O)OC(=C=O)CCC(=O)O,1.23 ± 0.02
CC(=O)OC1=C(O)OC(O)=CC1,1.69 ± 0.02

---

isomer,energy
O=C(F)C(=O)S,0.00
O=C(F)C(O)=S,0.10 ± 0.02
O=C1SC1(O)F,1.16 ± 0.02

---

isomer,energy
CCO[SiH](C[SiH3])SC#N,0.00
CC[SiH]1C[SiH2]N=CSO1,0.03 ± 0.03
CC[Si@@H]1OSC(=N)[C@H]1[SiH3],0.97 ± 0.03
CC[SiH](C[SiH3])OSC#N,1.26 ± 0.03

---

isomer,energy
CC(=C=O)S(C)(=O)=O,0.00
C=C(C=O)S(C)(=O)=O,0.18 ± 0.02
C=S1(=O)OC(=O)C1C,1.35 ± 0.02
COS(C)(=O)=C=C=O,1.73 ± 0.02
C=S(=O)(O)C(C)=C=O,2.04 ± 0.02
CS(=O)(O)=C1CC1=O,2.75 ± 0.02

---

isomer,energy
NC(=O)C(=O)C(=O)Oc1ccccc1,0.00
N=C(O)C(=O)C(=O)Oc1ccccc1,0.58 ± 0.04
O=C1N[C@@H]2C=CC=C[C@H]2OC(=O)C1=O,1.48 ± 0.04
N=C1O[C@@H]2C=CC=C[C@H]2OC(=O)C1=O,2.29 ± 0.04

---

isomer,energy
CC[C@]1(C)C[C@@H](Cl)CO1,0.00
CC[C@@]1(C)OCC[C@@H]1Cl,0.03 ± 0.03
CC[C@H](C)[C@@H](Cl)CC=O,0.07 ± 0.03
C=C[C@H](Cl)[C@](C)(O)CC,0.38 ± 0.03
C/C=C(/C)C(Cl)CCO,0.48 ± 0.03

---

isomer,energy
NC(=O)C(=O)C(=O)OC(F)(F)F,0.00
N=C(O)C(=O)C(=O)OC(F)(F)F,0.58 ± 0.04
O=C1NC(O)(OC(F)(F)F)C1=O,0.86 ± 0.04
N=C1OC(O)(OC(F)(F)F)C1=O,1.47 ± 0.04
O=C1NC1(O)C(=O)OC(F)(F)F,1.57 ± 0.04

---

isomer,energy
C=C1NN[C@@H]2N=C[C@@]1(C)[C@@H]2O,0.00
C=C(N=N)[C@@]1(C)CN=C[C@H]1O,0.60 ± 0.03
C=C1[N-][NH2+][C@H]2N=C[C@@H](O)[C@@]12C,0.96 ± 0.03
C=C(N=N)C(C)C/N=C\C=O,1.15 ± 0.03
C/C(C/N=C\C=O)=C(/C)N=N,1.26 ± 0.03

---

isomer,energy
O=CC(=O)C(=O)O,0.00
O=C1OC(O)C1=O,0.36 ± 0.01
O=CC1(O)OC1=O,1.10 ± 0.01

---

isomer,energy
CN(N)C(C#N)CS,0.00
CN(N)C1CSC1=N,0.23 ± 0.02
CN1NC(=N)C1CS,0.52 ± 0.02
CN(N)C1=C(N)SC1,0.69 ± 0.03